Lowest calculated barriers found (electronic energies, gas phase; products apart; closed-shell steps only)

reaction, reaction energy, barrier (kcal/mol)
C=C=C(Br)C#CC >> C=C=C1C(C)=C1Br  22.7 ± 0.5  56.8 ± 0.6
C=C=C(Br)C#CC >> C=C=C=C(Br)C=C  -6.2 ± 0.5  65.6 ± 0.6
C=C=C(Br)C#CC >> C#CC(Br)=C=CC  3.0 ± 0.5  66.0 ± 0.5
CC#CC(NC)C(C)C >> CC1=[C-]C(C(C)C)[NH+]1C  55.2 ± 0.6  59.5 ± 0.6
CC#CC(NC)C(C)C >> C=CC.CC=C=CNC  25.5 ± 0.7  61.8 ± 0.7
CC#CC(NC)C(C)C >> C#CC.C/N=C\C(C)C  22.4 ± 0.6  72.1 ± 0.6
CC#CC(NC)C(C)C >> C#CC.C/N=C/C(C)C  18.5 ± 0.6  74.5 ± 0.6
CC#CC(NC)C(C)C >> C/C=C1\C(C(C)C)N1C  5.5 ± 0.6  84.2 ± 2.1